Lowest calculated barriers found (electronic energies, gas phase; products apart; closed-shell steps only)

Reactions of C[Si](C)(C)C1OCOO1

| product | barrier (kcal/mol) | reaction energy (kcal/mol) | kind |
|---|---|---|---|
| C=O.C[Si](C)(C)OC=O | 14 ± 1 | -87 ± 1 | loss of formaldehyde |
| C[Si](C)(C)C(O)OC=O | 31 ± 2 | -75 ± 1 |  |

---

Reactions of CN(C)C1OCOO1

| product | barrier (kcal/mol) | reaction energy (kcal/mol) | kind |
|---|---|---|---|
| CN(C)C(=O)OCO | 39 ± 2 | -88 ± 1 |  |

---

Reactions of N#Cc1ccc(COS(=O)(=O)O)cc1

| product | barrier (kcal/mol) | reaction energy (kcal/mol) | kind |
|---|---|---|---|
| N#CC1=C[C@H]2OS(=O)(=O)OC[C@@H]2C=C1 | 64 ± 1 | 25 ± 1 |  |

---

Reactions of C=CCCOS(=O)(=O)O

| product | barrier (kcal/mol) | reaction energy (kcal/mol) | kind |
|---|---|---|---|
| O=S1(=O)OCCCCO1 | 41 ± 1 | -11 ± 1 |  |
| C=CC=C.O=S(=O)(O)O | 44 ± 1 | 13 ± 1 | loss of butadiene |
| O=S12(O)CC(CCO1)O2 | 86 ± 1 | 41 ± 1 |  |
| O=[SH]1(O)OCC=CCO1 | 107 ± 1 | 60 ± 1 |  |

---

Reactions of Cc1ccc(COS(=O)(=O)O)cc1

| product | barrier (kcal/mol) | reaction energy (kcal/mol) | kind |
|---|---|---|---|
| CC1=CC(=O)C(COS(=O)O)C=C1 | 133 ± 2 | 27 ± 1 |  |

---

Reactions of O=S(=O)(O)OCC(F)F

| product | barrier (kcal/mol) | reaction energy (kcal/mol) | kind |
|---|---|---|---|
| O=S(=O)=O.OCC(F)F | 38 ± 1 | 25 ± 1 |  |
| F.O=S1(=O)OCC(F)O1 | 58 ± 1 | 9 ± 1 | loss of hydrogen fluoride |
| C=C(F)F.O=S(=O)(O)O | 63 ± 1 | 17 ± 1 |  |
| F.O=S(=O)(O)O/C=C/F | 74 ± 1 | 25 ± 1 | loss of hydrogen fluoride |
| CC(F)(F)OS(=O)(=O)O | 76 ± 1 | -10 ± 1 |  |
| O=S1(O)(O)OC1C(F)F | 78 ± 1 | 61 ± 1 |  |